Lowest calculated barriers found (electronic energies, gas phase; products apart; ±3 kJ/mol)

product, reaction energy, barrier (kJ/mol)

From CCOC(=O)C1=NNC1
C=C(N=N)C(=O)OCC	-16	131
C=C.O=C(O)C1=NNC1	78	225